Computed reactions and their energies (electronic energies, gas phase; reactants and products apart; machine-learned potential)

C=C=C(CN)C(=O)F
  C#C/C(C[NH3+])=C(\[O-])F   energy change +32.3 ± 0.6 kcal/mol  ([1,5] hydrogen shift)
  C=C=C1CNC1=O.F   energy change +19.0 ± 0.6 kcal/mol  (loss of hydrogen fluoride)
  C=N.CC#CC(=O)F   energy change +26.4 ± 0.6 kcal/mol
  C#C/C(CN)=C(\O)F   energy change +20.6 ± 0.6 kcal/mol  ([1,5] hydrogen shift)
  C#CC(=C=O)CN.F   energy change +32.3 ± 0.6 kcal/mol  (loss of hydrogen fluoride)
  O=C(F)C1C=CNC1   energy change -24.3 ± 0.6 kcal/mol
  C=C=CC(=O)F.C=N   energy change +23.9 ± 0.6 kcal/mol

---

NOC(N)C1=NON1
  N=C(N=O)C(N)ON   energy change -24.4 ± 2.1 kcal/mol  (ring opening)
  N=O.NC=C1NON1   energy change +49.0 ± 0.6 kcal/mol
  N=CC1=NON1.NO   energy change +15.8 ± 0.6 kcal/mol

---

C=CC(N)=C=O.CN1NNC1=O
  C=C/C(N)=C(/O)OC1=NNN1C   energy change -3.2 ± 0.8 kcal/mol  (addition)
  CC(C(N)=C=O)N1NC(=O)N1C   energy change -23.6 ± 0.8 kcal/mol  (addition)

---

BrC1CCSN1.C=C(Cl)C(=O)S
  C=C(Cl)C(=O)N1SCCC1Br.S   energy change -4.6 ± 0.8 kcal/mol
  O/C(S)=C(/Cl)CC1(Br)CCSN1   energy change -12.8 ± 0.8 kcal/mol  (addition)
  O/C(S)=C(/Cl)C[C@@H]1CSN[C@H]1Br   energy change -8.8 ± 0.8 kcal/mol  (addition)
  O/C(S)=C(/Cl)C[C@@H]1C[C@@H](Br)NS1   energy change -11.2 ± 0.8 kcal/mol  (addition)